Calculated reactions (electronic energies, gas phase; closed-shell steps only)

# CC#C[C@H]1CC[C@H](S(C)(=O)=O)C1=O
* C=S1(=O)OC2(O)C(C#CC)CCC21, Ea = 62.3 ± 0.9 kcal/mol
* C=S(=O)(O)C1CCC(C#CC)C1=O, Ea = 66.7 ± 0.9 kcal/mol  ([1,3] hydrogen shift)
* CC#CC1CCC(S(C)(=O)=O)=C1O, Ea = 75.7 ± 0.9 kcal/mol  ([1,3] hydrogen shift)

# CC[C@H]1CC[C@H]([SiH3])C1=O
* CCC(C=O)CCC=[SiH2], Ea = 67.2 ± 0.7 kcal/mol
* CCC1=C(O)C([SiH3])CC1, Ea = 78.1 ± 0.6 kcal/mol  ([1,3] hydrogen shift)
* CCCCCC([SiH3])=C=O, Ea = 82.8 ± 0.6 kcal/mol
* CCC(=C=O)CCC[SiH3], Ea = 84.1 ± 0.6 kcal/mol
* CCC(C=O)C/C=C\[SiH3], Ea = 89.2 ± 0.7 kcal/mol
* C=CC(CC)/C(O)=C\[SiH3], Ea = 91.3 ± 2.1 kcal/mol

# O=C1CCCC1C(F)F
* O=C(F)CCC/C=C/F, Ea = 62.2 ± 0.6 kcal/mol
* F.O=C1CCC/C1=C\F, Ea = 64.6 ± 0.6 kcal/mol  (loss of hydrogen fluoride)
* OC1=C(C(F)F)CCC1, Ea = 74.5 ± 0.7 kcal/mol  ([1,3] hydrogen shift)
* OC1=CCCC1C(F)F, Ea = 79.2 ± 0.7 kcal/mol  ([1,3] hydrogen shift)
* O=CCCCC=C(F)F, Ea = 85.5 ± 0.6 kcal/mol
* CCCC(=C=O)C(F)F, Ea = 87.5 ± 0.6 kcal/mol
* O=C=CCCCC(F)F, Ea = 87.6 ± 0.7 kcal/mol
* C=CCC(C=O)C(F)F, Ea = 90.2 ± 0.7 kcal/mol
* O=CCC/C=C/C(F)F, Ea = 91.8 ± 0.6 kcal/mol
* O=C1CCC[C@H](F)[C@@H]1F, Ea = 92.5 ± 0.6 kcal/mol
* C=CC/C(O)=C/C(F)F, Ea = 93.6 ± 2.1 kcal/mol
* C=CC(C(=C)O)C(F)F, Ea = 93.8 ± 2.1 kcal/mol
* C=CC/C(O)=C\C(F)F, Ea = 95.5 ± 2.1 kcal/mol

# Nc1ccc([C@H]2CC[C@@H](B(O)O)C2=O)cc1
* [NH2+]=C1C=CC(C2=C([O-])C(B(O)O)CC2)C=C1, Ea = 67.6 ± 2.3 kcal/mol  ([1,2] hydrogen shift)

# CC(C)[C@H]1CC[C@H](F)C1=O
* C=CC.OC1=CCCC1F, Ea = 60.1 ± 0.7 kcal/mol  (loss of propene)
* CC(C)C1CC=CC1=O.F, Ea = 60.2 ± 0.7 kcal/mol  (loss of hydrogen fluoride)
* CC(C)[C@H]1C[C@H](F)CC1=O, Ea = 81.8 ± 0.7 kcal/mol
* C=CC(C(=O)CF)C(C)C, Ea = 88.8 ± 2.1 kcal/mol
* C=CC(F)/C(O)=C/C(C)C, Ea = 89.5 ± 2.1 kcal/mol
* C=C(C(=O)C(C)F)C(C)C, Ea = 91.9 ± 2.1 kcal/mol
* C=CC.O=C1CCCC1F, Ea = 99.5 ± 0.7 kcal/mol  (loss of propene)

# C#CC[C@H]1CC[C@H](N(C)C)C1=O
* C#CCC1CCC=C1O.C=NC, Ea = 64.9 ± 0.9 kcal/mol
* CN(C)[C@H]1CC[C@@H]2C=C=CO[C@H]21, Ea = 79.3 ± 0.8 kcal/mol
* C#CCC(C=C)/C(O)=C\N(C)C, Ea = 88.0 ± 2.2 kcal/mol
* C#CC/C=C/CC(C=O)N(C)C, Ea = 88.6 ± 0.8 kcal/mol